Computed reactions, easiest found (gas phase, electronic energies; products apart)

From C=C(OC(C)=O)C1CO1

| product | barrier (kcal/mol) | reaction energy (kcal/mol) |
|---|---|---|
| CC(=O)CC(=O)C1CO1 | 52 ± 1 | -4 ± 1 |
| C=C=O.CC(=O)C1CO1 | 61 ± 1 | 22 ± 1 |
| C=C(OC(C)=O)C(C)=O | 61 ± 2 | -30 ± 1 |
| CC(=O)O/C(C)=C/C=O | 65 ± 2 | -27 ± 1 |
| C=C=C1CO1.CC(=O)O | 75 ± 1 | 37 ± 1 |